Computed activation energies (electronic energies, gas phase; relative to separate molecules; closed-shell steps only; from a machine-learned potential)

From CC(=O)Cc1ccno1
- CC(=O)CC(=O)C=C=N: Ea = 248 ± 3 kJ/mol
- C/C(O)=C/c1ccno1: Ea = 279 ± 3 kJ/mol  ([1,3] hydrogen shift)
- CC(=O)[C@@H]1[C@H]2C=NO[C@H]21: Ea = 302 ± 9 kJ/mol
- CC(C=O)c1ccno1: Ea = 310 ± 9 kJ/mol
From c1csc(-c2cc(C3CCC3)on2)c1
- C=C(CC)c1cc(-c2cccs2)no1: Ea = 343 ± 9 kJ/mol
From C1=N[C@@]23ON[C@@]12O3
- N=C1C=NC(=O)O1: Ea = 17 ± 9 kJ/mol
From C=C(C)C(C)(Br)P(C)Br
- C/C(CBr)=C(\C)P(C)Br: Ea = 184 ± 9 kJ/mol  ([1,3] shift of a group)
- C=PBr.CC(C)=C(C)Br: Ea = 210 ± 3 kJ/mol
- Br.C=PC(C)(Br)C(=C)C: Ea = 252 ± 3 kJ/mol  (loss of hydrogen bromide)
From CC#CCSN.CP1C=CC1F
- C=C=C(CSN)[C@@H]1C[C@@H](F)P1C: Ea = 130 ± 4 kJ/mol  (addition)
From CCCCC=C=N
- C#CN.C=CCC: Ea = 270 ± 2 kJ/mol
- N=CC1CCCC1: Ea = 274 ± 9 kJ/mol
- CCCCCC#N: Ea = 275 ± 2 kJ/mol
- CC1CCCC1=N: Ea = 314 ± 2 kJ/mol
- C=CC#N.CCC: Ea = 343 ± 2 kJ/mol